Hydrogen transfer between molecules: 10 computed examples (gas phase, no zero-point energy; relative to the pair in contact; products in contact; from a machine-learned potential)

(reaction energy; kJ/mol)
C=C(C)C1=CC1.[CH2-]C#N>>C=C(C)[C-]1C=C1.CC#N  +138 ± 3
FC(F)(F)C1=CC1.[BH4-]>>B.FC(F)(F)[C-]1CC1  0 ± 2
CCC1=CC1.[CH2-]C#N>>CC#N.CCC1=[C-]C1  +20 ± 2
OCCC1=CC1.[CH2-]C#N>>CC#N.[O-]CCC1=CC1  -8 ± 3
C=C[O-].FC(F)(F)C1=CC1>>C=CO.FC(F)(F)C1=[C-]C1  +15 ± 3
C=CCC1=CC1.C=C[O-]>>C=C[CH-]C1=CC1.CC=O  -20 ± 2
COCC1=CC1.[OH-]>>CO[CH-]C1=CC1.O  -25 ± 1
O=CC1=CC1.O=[N+]=O>>O=C[C+]1C=C1.O=[NH+][O-]  -120 ± 2
SC1=CC1.[NH4+]>>N.[SH+]=C1CC1  +1 ± 2
C=C[O-].ClCC1=CC1>>C=CO.Cl[CH-]C1=CC1  +30 ± 2